Computed reactant, transition state and product (gas phase, electronic energies; from a machine-learned potential, ±0.5 kcal/mol)

CCC1(OC)C=CC=C1C → CCC1(C)C=CC=C1OC ([1,5] shift of a group)

24
reactant, positions in Å
C 2.00 1.81 -0.67
C 1.57 0.51 -0.01
C 0.06 0.26 -0.07
O -0.27 0.22 -1.45
C -1.64 -0.05 -1.70
C -0.69 1.31 0.72
C -1.28 0.73 1.78
C -1.04 -0.72 1.75
C -0.29 -1.02 0.68
C 0.20 -2.35 0.22
H 1.66 1.85 -1.70
H 3.09 1.90 -0.66
H 1.59 2.67 -0.15
H 2.06 -0.33 -0.51
H 1.88 0.49 1.04
H -2.28 0.69 -1.22
H -1.77 0.01 -2.78
H -1.92 -1.04 -1.35
H -0.70 2.36 0.47
H -1.85 1.24 2.55
H -1.41 -1.42 2.48
H -0.06 -2.51 -0.83
H 1.28 -2.42 0.29
H -0.24 -3.15 0.82

24
transition state, 44 kcal/mol above the reactant
C 2.07 1.04 -0.85
C 1.52 0.28 0.34
C -0.44 0.51 -0.04
O -0.52 0.66 -1.40
C -1.81 0.28 -1.88
C -0.92 1.41 0.92
C -0.92 0.73 2.15
C -0.47 -0.58 1.98
C -0.16 -0.77 0.62
C 0.07 -2.06 -0.10
H 1.92 0.49 -1.78
H 3.14 1.16 -0.69
H 1.61 2.02 -0.95
H 2.05 -0.67 0.44
H 1.53 0.83 1.27
H -2.58 0.93 -1.46
H -1.77 0.40 -2.96
H -2.03 -0.76 -1.63
H -1.20 2.44 0.73
H -1.19 1.18 3.09
H -0.33 -1.32 2.75
H 0.45 -1.88 -1.11
H 0.78 -2.68 0.44
H -0.87 -2.61 -0.18

24
product, -3 kcal/mol relative to the reactant
C 2.33 0.10 -0.85
C 1.68 -0.05 0.52
C -0.75 0.44 -0.06
O -0.66 0.72 -1.38
C -1.64 1.62 -1.86
C -1.63 0.89 0.86
C -1.30 0.23 2.13
C -0.27 -0.61 1.95
C 0.22 -0.55 0.53
C 0.08 -1.91 -0.17
H 2.36 -0.85 -1.38
H 3.35 0.45 -0.74
H 1.79 0.81 -1.48
H 2.26 -0.75 1.12
H 1.70 0.91 1.04
H -1.56 2.58 -1.36
H -1.46 1.74 -2.92
H -2.65 1.22 -1.69
H -2.43 1.59 0.71
H -1.83 0.40 3.05
H 0.21 -1.22 2.71
H 0.29 -1.81 -1.24
H 0.78 -2.63 0.26
H -0.93 -2.29 -0.05

Bond lengths, start to saddle to product (Å; atoms in order): C2–C3 1.53, 2.01, 2.54; C2–C9 2.50, 1.99, 1.54